Isomers, calculated energies in kJ/mol (gas phase, electronic energies; best shapes found; ±3 kJ/mol)

| isomer | energy |
|---|---|
| C=C(OC)/C(S)=C(\C)CC | 0 |
| CC/C(C)=C1/SC1(C)OC | 6 |
| CCC1(C)S/C1=C(/C)OC | 8 |
| C=C(CC)/C(S)=C(\C)OC | 11 |

---

| isomer | energy |
|---|---|
| CC(=S)C#CP(Br)CO | 0 |
| CC(S)=C=C1OCP1Br | 44 |
| C=C(S)C#COCPBr | 125 |